[2+2] cycloaddition, calculated (gas phase, electronic energies; relative to separate molecules; machine-learned potential)

(barrier, reaction energy; kcal/mol)
C=C=C1CC1=C.O=C=C1CCS1>>C=C1C/C1=C1\CC(=O)C12CCS2  12.3 ± 0.9  -46.9 ± 0.9
C=C(C)C=C=N.CSC=C1CC1>>C=C(C)[C@@H]1C(=N)C2(CC2)[C@H]1SC  27.1 ± 2.2  -38.5 ± 0.8
C=C(O)C(N)=O.CN1C=C1CO>>C[N+]12CC(O)(C(N)=O)C1[C-]2CO  28.9 ± 0.9  -13.6 ± 0.9
C=C/C(=C/N[O-])[S+]=O.FC(F)=S>>O=[S+]/C(=C\N[O-])C1CC(F)(F)S1  29.3 ± 2.2  -26.8 ± 0.9
CN=C=CC=O.ClC1NC=CO1>>C/N=C1/[C@@H](C=O)[C@@H]2O[C@@H](Cl)N[C@H]12  29.4 ± 0.9  -21.7 ± 0.8